Calculated reactions (gas phase, no zero-point energy; relative to separate molecules; from a machine-learned potential, ±3 kJ/mol)

From C=CC1(C)C=C(C)SSC1

| product | barrier (kJ/mol) | kind |
|---|---|---|
| C=C/C(C)=C\C(C)=S.C=S | 200 | retro-[4+2] cycloaddition |
| C=C1SSC[C@@]2(C)[C@@H](C)[C@@H]12 | 221 |  |
| C=C1SSC[C@]2(C)[C@@H](C)[C@H]12 | 272 |  |
| C=CC(C)(C=S)CC(C)=S | 290 |  |
| C=C1[C@H]2[C@H](C)SSC[C@@]12C | 354 |  |

From C=CC(=C)OC.O=C(O)C1CN1

| product | barrier (kJ/mol) | kind |
|---|---|---|
| COC1=CCO[C@](O)([C@H]2CN2)C1 | 155 | [4+2] cycloaddition |
| C=C(CCOC(=O)C1CN1)OC | 176 | addition |
| C=C=C(CC(O)(O)C1CN1)OC | 206 | addition |